Isomers, calculated energies in kJ/mol (electronic energies, gas phase; best shapes found; ±1.5 kJ/mol)

CCC(F)CC(=O)SC < CCC(CF)C(=O)SC < CCC(CF)C(=S)OC < CC/C(CF)=C(/O)SC
0, 12, 73, 93

CC1(C)CCC(=O)CC1 < CC1(C)CCC(C=O)C1 < CC1(C)CC/C(=C/O)C1 < CCC(C)(C)CC=C=O < C=CC(C)(C)C/C=C\O
0, 41, 68, 106, 142